Isomers by computed energy, kcal/mol (gas phase, electronic energies; best shapes found; machine-learned potential)

COCC(CO)OC(C)=O  0.0
COC[C@H]1CO[C@@](C)(O)O1  3.2 ± 0.4
COC[C@H]1CO[C@](C)(O)O1  5.5 ± 0.4
C=C(O)OC(CO)COC  28.2 ± 0.4

---

CC(=O)/C([SiH3])=C(\C=O)O[SiH3]  0.0
C/C(O)=C(\[SiH3])C(=C=O)O[SiH3]  20.6 ± 0.7
CC(=O)[C@]1([SiH3])C(=O)[C@H]1O[SiH3]  26.3 ± 0.7

---

C=CC(C(C)=N)=C1COC1  0.0
C=C=C(C(=C)N)C(=C)CO  3.1 ± 0.7
C=C1CC(N)=C1C1COC1  6.0 ± 0.7
C=C=C(C(=C)N)C1COC1  13.2 ± 0.7

---

COc1cc(O)co1  0.0
COC(O)=C=CC=O  25.0 ± 0.3
COC1=C=C(O)CO1  35.6 ± 0.3
COC#CC(O)C=O  41.0 ± 0.3
COC#C/C(O)=C\O  44.3 ± 0.3
COC1=C=CC(O)O1  45.5 ± 0.3

---

CC[SiH2]O/C(C)=C/Br  0.0
C[C@H]1O[C@@H](C)[C@H](Br)[SiH2]1  18.8 ± 0.6
C/C(=C\Br)OC(C)[SiH3]  42.0 ± 0.6
C/C(Br)=C\OC(C)[SiH3]  43.4 ± 0.6

---

CCC(=O)N(C)CCCl  0.0
CCC1(Cl)OCCN1C  10.8 ± 0.7
CC/C(=N\C)OCCCl  18.6 ± 0.7
CCC(Cl)N(C)CC=O  23.1 ± 0.7
C/C=C(\Cl)N(C)CCO  31.7 ± 0.7

---

CCC1SC(=O)SC1=O  0.0
CCc1sc(=O)sc1O  12.8 ± 0.6
C/C=C\C(=O)SC(=O)S  25.6 ± 0.6

---

CC(C)N/C(N)=C/Cl  0.0
CC(C)[NH2+]/C([NH-])=C/Cl  36.9 ± 0.6
CC(C)[N-]/C([NH3+])=C/Cl  40.7 ± 0.6

---

C[C@H]1N[C@](C)(N)NO[C@@H]1C  0.0
CC1NC(C)(N)[NH+]([O-])C1C  11.6 ± 0.7
C[C@H]1N[C@](C)([NH3+])[N-]O[C@@H]1C  52.7 ± 0.7

---

C=CSC(=C)F  0.0
F[C@]12CC[C@H]1S2  1.7 ± 0.4
C=[C-]/[S+]=C\CF  48.1 ± 0.4